Calculated relative energies of isomers, kcal/mol (electronic energies, gas phase; best shapes found)

NC(=O)C1(F)CCSC1 < N=C(O)C1(F)CCSC1 < C=CC(F)(CS)C(N)=O < [NH3+][C@]1([O-])[C@@H]2CSC[C@@]21F
0.0, 13.0 ± 0.6, 19.7 ± 0.6, 72.5 ± 0.6

---

C/C(=C\CO)CC(C)F < C[C@@H](C[C@H](C)F)[C@H]1CO1 < C[C@H](F)C[C@@H](C)[C@@H]1CO1
0.0, 10.1 ± 0.6, 11.0 ± 0.6

---

CC1(O)NCCCN1C(N)=O < C/C(O)=N/CCCNC(N)=O < CC(=O)NCCC/N=C(\N)O < C=C(O)NCCCNC(N)=O < CC1(O)NCCCN1C(=N)O < CC1(O)[NH2+]C[CH-]CN1C(N)=O < [CH2-]C1(O)[NH2+]CCCN1C(N)=O
0.0, 3.6 ± 0.8, 4.0 ± 0.8, 15.9 ± 0.8, 17.3 ± 0.8, 68.3 ± 0.8, 75.7 ± 0.8

---

C=NNCC(C)(O)C(C)=O < C/N=N/CC(C)(O)C(C)=O < C=NN1C[C@](C)(O)[C@]1(C)O < C=NNC[C@]1(C)O[C@]1(C)O
0.0, 1.2 ± 0.7, 10.2 ± 0.7, 21.4 ± 0.7

---

CC(C)(S)/C(Cl)=N/CO < CC(C)/C(Cl)=[N+](\[S-])CO < CC(C)=C(Cl)N(S)CO
0.0, 15.4 ± 0.6, 15.8 ± 0.6

---

CC[C@@H]1C(Cl)=NO[C@H]1C=S < CC/C=C/C1ON=C(Cl)S1 < CC[C@H]1C=CS[C@@]1(Cl)N=O
0.0, 2.2 ± 0.7, 10.1 ± 0.7

---

C=C=CC1CCCC1 < C#C/C=C\CCCC < C=C=C=CCCCC
0.0, 12.9 ± 0.3, 21.9 ± 0.3

---

C/[O+]=C\O/C=C/CC=O < COC/[O+]=C\C=C\C=O < C=[O+]COC/C=C/C=O < C[OH+]COC=C=CC=O
0.0, 12.6 ± 0.4, 22.1 ± 0.4, 24.7 ± 0.4

---

CCOC(=O)CC < CCOCC(C)=O < CCO[C@H]1O[C@@H]1C
0.0, 22.8 ± 0.3, 40.9 ± 0.3

---

CC1=CCSC(N)C1 < C=CC(C)CC(N)=S < CC(C)=CCSC=N < CC(=C/CS)/C=C/N < CC(/C=C\N)=C/CS < C=C[C@]1(C)C[C@@H](N)S1 < C/C(=C/CS)CC=N < C=CC(=C)CC(N)S
0.0, 2.1 ± 0.6, 13.5 ± 0.6, 14.0 ± 0.6, 15.6 ± 0.6, 15.7 ± 0.6, 16.8 ± 0.6, 19.9 ± 0.6